Computed reactions and their energies (electronic energies, gas phase; closed-shell steps only; ±0.6 kcal/mol)

reactant: C=C=[C:1]=[N:2]OC(=[CH2:3])[CH3:4]
product: C=C=[C:1]1[NH:2]OC(=[CH2:4])[CH2:3]1
bonds: broken C4–H5; formed C1–C3, N2–H5
reaction energy: -15.4 kcal/mol